Calculated reactions, lowest barriers found (gas phase, electronic energies; reactants and products apart; closed-shell steps only; from a machine-learned potential)

reaction, reaction energy, barrier (kcal/mol)
CN(C#CN)CO>>C=O.CN=C=CN,9 ± 1,33 ± 1
CN(C#CN)CO>>C[N+](/[C-]=C/N)=C\O,22 ± 1,47 ± 1
CN(C#CN)CO>>C=O.CNC#CN,20 ± 1,48 ± 1
CN(C#CN)CO>>CN=C=C(N)CO,-14 ± 1,65 ± 1
CN(C#CN)CO>>CN([C]C=N)CO,6 ± 1,71 ± 1
CC[C@H](F)[C@@H](N)S>>CC[C@H](F)[C@@H]([NH3+])[S-],18 ± 1,30 ± 1
CC[C@H](F)[C@@H](N)S>>CCC(F)C=N.S,19 ± 1,43 ± 1
CC[C@H](F)[C@@H](N)S>>CCC(S)C=N.F,11 ± 1,53 ± 1
CC[C@H](F)[C@@H](N)S>>CC/C(F)=C/N.S,19 ± 1,53 ± 1
CC[C@H](F)[C@@H](N)S>>C/C=C/C(N)S.F,16 ± 1,61 ± 1
CC[C@H](F)[C@@H](N)S>>CC/C=C(/N)S.F,12 ± 1,65 ± 1
CC(C)[C@]1(C)C[C@@H]1O>>C=C(CCO)C(C)C,-6 ± 1,66 ± 1
CC(C)[C@]1(C)C[C@@H]1O>>C/C(O)=C(\C)C(C)C,-11 ± 1,69 ± 1
CC(C)[C@]1(C)C[C@@H]1O>>CC(C)C(C)(C)C=O,-18 ± 1,71 ± 1
C/N=C1/NC=C1Cl>>CN=C=C(Cl)C=N,-8 ± 1,25 ± 1
C/N=C1/NC=C1Cl>>C#CCl.CN=C=N,24 ± 1,65 ± 1
C/N=C1/NC=C1Cl>>CNC1=NC=C1Cl,17 ± 1,67 ± 1
C/N=C1/NC=C1Cl>>C/N=C1/N2CC12Cl,23 ± 1,78 ± 2
C/N=C1/NC=C1Cl>>C=NC1=C(Cl)CN1,1 ± 1,88 ± 1
CSP1CC[C@]1(O)[C@@H](C)CBr>>C=C(O)C(C)CBr.C=PSC,28 ± 1,57 ± 2
C#CC(N)=O.O=Nc1cnsc1>>NC(=O)C1=[C-][N+]1(O)c1cnsc1,18 ± 1,67 ± 1
C[C@H](OCCl)[C@@H](N)F>>CC(C=N)OCCl.F,17 ± 1,47 ± 1
CC(=N)C1=NCN=C=C1>>C=N/C(=C\C#N)C(C)=N,-40 ± 1,3 ± 1
CC(=N)C1=NCN=C=C1>>CC(=N)C1=C[C]N=CN1,0 ± 2,56 ± 1
CC(=N)C1=NCN=C=C1>>C=C(N)C1=NCN=C=C1,-1 ± 1,67 ± 1